Computed reactions and their energies (gas phase, no zero-point energy; reactants and products apart; closed-shell steps only)

Reactions of Brc1ncon1.C=NC/C=C/N

| product | reaction energy (eV) | kind |
|---|---|---|
| N/C=C/C=N/CN1CON=C1Br | -0.17 ± 0.04 | addition |
| C=NC/C=C(/N)C1N=C(Br)NO1 | 0.20 ± 0.04 | addition |

Reactions of C=C(S)CCC.C=C1SN2OC12

| product | reaction energy (eV) | kind |
|---|---|---|
| CCCC(=S)C[C@@]1(C)SN2O[C@@H]21 | -1.33 ± 0.04 | addition |
| CCCC(=S)CC[C@@H]1SN2O[C@@H]12 | -1.24 ± 0.04 | addition |

Reactions of CC(P)(CO)CCN

| product | reaction energy (eV) | kind |
|---|---|---|
| C=C(C)CCN.OP | 0.47 ± 0.02 |  |
| C=CC(C)(P)CO.N | 0.72 ± 0.02 | loss of ammonia |
| CC(O)(CP)CCN | -0.04 ± 0.02 |  |
| C.NCCC(=P)CO | 0.94 ± 0.02 | loss of methane |
| C=O.CC(P)CCN | 1.01 ± 0.02 | loss of formaldehyde |
| CCC(O)(P)CCN | 0.18 ± 0.02 |  |
| C=N.CC(C)(P)CO | 1.07 ± 0.03 |  |

Reactions of ClC1C=CO1.N=C1CCNO1

| product | reaction energy (eV) | kind |
|---|---|---|
| Cl[C@@H]1OC[C@H]1NC1=CCNO1 | -0.71 ± 0.03 | addition |
| ClC1=C[C@@H](N[C@H]2CCNO2)O1 | -0.64 ± 0.03 | addition |

Reactions of CSC1=C(Cl)NC(C)C1

| product | reaction energy (eV) | kind |
|---|---|---|
| CSC1=C(Cl)[NH2+]C(C)[CH-]1 | 1.98 ± 0.03 | hydrogen shift |
| C=CCC(SC)C(=N)Cl | 0.35 ± 0.03 |  |
| CSC1=CC(C)N=C1Cl.[H][H] | 0.99 ± 0.03 | loss of hydrogen |
| CSC1=C=NC(C)C1.Cl | 3.04 ± 0.09 | loss of hydrogen chloride |

Reactions of C[C@@H]1[C@@H](C)[Si]1(O)CN

| product | reaction energy (eV) | kind |
|---|---|---|
| CC[C@@H](C)[Si@]1([O-])C[NH2+]1 | -0.23 ± 0.02 |  |
| C/C=C/C.O[Si-]1C[NH2+]1 | 0.99 ± 0.03 |  |
| CCC(C)[Si](=O)CN | -0.09 ± 0.02 |  |
| C=C[Si](O)(CC)CN | -0.87 ± 0.03 |  |
| CCC(C)/[Si](O)=C/N | 0.45 ± 0.02 |  |
| C=N.C[C@@H]1[C@@H](C)[SiH]1O | 1.24 ± 0.02 |  |